Calculated reaction energies (gas phase, electronic energies; products apart; closed-shell steps only; machine-learned potential, ±0.8 kcal/mol)

N#CCc1cc[c:1]([C:2](=O)[OH:3])s1 → N#CCc1cc[cH:1]s1.O=[C:2]=[O:3] (loss of carbon dioxide): broken C1–C2, O3–H4; formed C1–H4; energy change -3.2 kcal/mol

O=C(O)c1ccc([CH2:1][C:2]#[N:3])s1 → O=C(O)c1ccc([CH:1]2[CH:2]=[N:3]2)s1 (rearrangement): broken C1–H4; formed C1–N3, C2–H4; energy change 40.4 kcal/mol

N#[C:3][CH2:2]c1cc[c:1](C(=O)O)s1 → N#[C:3][C:1]1(C(=O)O)C=CC(=[CH2:2])S1 ([1,5] shift of a group): broken C2–C3; formed C1–C3; energy change 25.5 kcal/mol

N#CCc1c[cH:1][c:2](C(=O)O)[s:3]1 → N#CCC(C=[C:1]=[CH:2]C(=O)O)=[S:3] (rearrangement): broken C1–H4, C2–S3; formed C2–H4; energy change 46.7 kcal/mol